Computed reactions and their energies (electronic energies, gas phase; products apart; ±0.6 kcal/mol)

Reactant: Oc1cc(F)cn1S
Product: OC1(S)C=C(F)C=N1
Reaction energy: 0 kcal/mol

Reactant: Oc1cc(F)cn1S
Product: OC1=NC(S)C(F)=C1
Reaction energy: -13 kcal/mol

Reactant: Oc1cc(F)cn1S
Product: OC1=[N+]([S-])CC(F)=C1
Reaction energy: -5 kcal/mol

Reactant: Oc1cc(F)cn1S
Product: OC1=[N+]([S-])C=C(F)C1
Reaction energy: 2 kcal/mol

Reactant: Oc1cc(F)cn1S
Product: OC12CC(F)=CN1S2
Reaction energy: 14 kcal/mol

Reactant: Oc1cc(F)cn1S
Product: O=C1CC(F)=CN1S
Reaction energy: -7 kcal/mol

---

Reactant: [BH3-]/[O+]=C(/F)COC(C)=O
Product: BO/C(F)=C/OC(C)=O.[H][H]
Reaction energy: 9 kcal/mol

Reactant: [BH3-]/[O+]=C(/F)COC(C)=O
Product: C=C=O.[BH3-]/[O+]=C(/F)CO
Reaction energy: 39 kcal/mol

Reactant: [BH3-]/[O+]=C(/F)COC(C)=O
Product: CO/C(C)=[O+]\[BH2-]O[C]F
Reaction energy: 13 kcal/mol

---

Reactant: C[C@]1(NP)C(=O)C(=S)[C@H]1Cl
Product: C/C(=[NH+]\P)C(Cl)C([S-])=C=O
Reaction energy: 18 kcal/mol

Reactant: C[C@]1(NP)C(=O)C(=S)[C@H]1Cl
Product: C/C(=N\P)C(=O)/C(S)=C/Cl
Reaction energy: -12 kcal/mol

Reactant: C[C@]1(NP)C(=O)C(=S)[C@H]1Cl
Product: CC1(NP)S/C(=C/Cl)C1=O
Reaction energy: -9 kcal/mol

---

Reactant: C/N=C/C(=O)Br
Product: Br.CN=C=C=O
Reaction energy: 52 kcal/mol

Reactant: C/N=C/C(=O)Br
Product: Br.C=NC=C=O
Reaction energy: 29 kcal/mol

Reactant: C/N=C/C(=O)Br
Product: CN=C=C(O)Br
Reaction energy: 32 kcal/mol

Reactant: C/N=C/C(=O)Br
Product: C=N/C=C(/O)Br
Reaction energy: 16 kcal/mol

---

Reactant: C[C@H]1[C@H](F)[C@](C)(N)N1S
Product: C=C(N)[C@@H](F)[C@H](C)NS
Reaction energy: -1 kcal/mol

Reactant: C[C@H]1[C@H](F)[C@](C)(N)N1S
Product: C/C(N)=C/F.C/C=N/S
Reaction energy: 17 kcal/mol

Reactant: C[C@H]1[C@H](F)[C@](C)(N)N1S
Product: CC(=N)[C@@H](F)[C@H](C)NS
Reaction energy: -3 kcal/mol

Reactant: C[C@H]1[C@H](F)[C@](C)(N)N1S
Product: CC1=CC(C)(N)N1S.F
Reaction energy: 18 kcal/mol

Reactant: C[C@H]1[C@H](F)[C@](C)(N)N1S
Product: CC1[C-](F)C(C)(N)[NH+]1S
Reaction energy: 67 kcal/mol

---

Reactant: CC(C)(C)SCS
Product: C=S.CC(C)(C)S
Reaction energy: 24 kcal/mol

Reactant: CC(C)(C)SCS
Product: C=C(C)C.SCS
Reaction energy: 22 kcal/mol

---

Reactant: C=C=NC(C)=C=C=S
Product: C=C1N=C(C)C#CS1
Reaction energy: 9 kcal/mol

Reactant: C=C=NC(C)=C=C=S
Product: CC#CC(=S)CC#N
Reaction energy: -26 kcal/mol

Reactant: C=C=NC(C)=C=C=S
Product: C#C/N=C(/C)C=C=S
Reaction energy: -4 kcal/mol

Reactant: C=C=NC(C)=C=C=S
Product: C=C=C=C=S.CC#N
Reaction energy: 0 kcal/mol

Reactant: C=C=NC(C)=C=C=S
Product: CC12C#CSCC1=N2
Reaction energy: 38 kcal/mol

---

Reactant: CC1(C)C(=S)NC1N
Product: CC1(C)C(S)=NC1N
Reaction energy: 14 kcal/mol

Reactant: CC1(C)C(=S)NC1N
Product: CC1(C)C([S-])=NC1[NH3+]
Reaction energy: 40 kcal/mol